Isomers by computed energy, kcal/mol (gas phase, electronic energies; best shapes found; machine-learned potential, ±0.5 kcal/mol)

isomer,energy
Cc1ccc(CCC(=O)O)o1,0
CC#CCC(=O)CCC(=O)O,28
CC1=C=CC(=O)CCC1(O)O,49
CC#CCC1(O)CC=C(O)O1,52
CC#CCC(=O)CC=C(O)O,52